Calculated start, saddle point and product (gas phase, electronic energies; ±0.6 kcal/mol)

OCCCCc1cccs1 → C1=C[C@H]2OCCCC[C@@H]2S1

22
reactant, positions in Å
C -0.5 1.7 -0.3
C 0.0 0.8 -1.4
C 0.4 2.1 0.9
C 0.6 0.9 1.9
O 1.6 0.0 1.5
C -0.0 -0.7 -1.1
C -1.0 -1.4 -0.3
C -0.8 -2.8 -0.3
C 0.4 -3.1 -1.0
S 1.1 -1.8 -1.6
H -0.8 2.7 -0.8
H -1.5 1.3 0.0
H -0.5 0.9 -2.3
H 1.1 1.1 -1.6
H 1.3 2.4 0.5
H -0.1 2.9 1.4
H 1.0 1.4 2.8
H -0.3 0.4 2.1
H 1.2 -0.6 0.8
H -1.9 -0.9 0.1
H -1.4 -3.5 0.2
H 0.8 -4.1 -1.1

22
transition state, 67.1 kcal/mol above the reactant
C -0.6 1.7 -0.4
C 0.1 0.8 -1.5
C 0.2 1.9 0.9
C 0.1 0.8 1.9
O 0.6 -0.4 1.5
C 0.4 -0.5 -0.9
C -0.5 -1.3 -0.0
C -0.3 -2.7 -0.1
C 0.7 -3.0 -1.0
S 1.4 -1.7 -1.9
H -0.8 2.7 -0.9
H -1.6 1.3 -0.2
H -0.6 0.7 -2.3
H 1.0 1.3 -1.8
H 1.2 2.1 0.6
H -0.2 2.8 1.4
H 0.6 1.2 2.8
H -1.0 0.7 2.2
H 1.1 -0.3 0.2
H -1.4 -0.8 0.4
H -0.8 -3.4 0.5
H 1.1 -4.0 -1.2

22
product, 10.6 kcal/mol relative to the reactant
C -0.6 1.8 -0.4
C 0.2 0.9 -1.4
C -0.0 1.8 1.0
C -0.5 0.6 1.9
O 0.1 -0.6 1.5
C 0.8 -0.4 -0.8
C -0.1 -1.1 0.2
C 0.2 -2.5 0.2
C 0.8 -2.9 -0.9
S 1.2 -1.6 -2.1
H -0.6 2.8 -0.8
H -1.6 1.5 -0.4
H -0.5 0.6 -2.2
H 1.0 1.4 -1.9
H 1.1 1.9 1.0
H -0.4 2.7 1.5
H -0.2 0.8 2.9
H -1.6 0.5 1.8
H 1.7 -0.1 -0.3
H -1.2 -0.9 0.0
H -0.2 -3.2 0.9
H 1.1 -3.9 -1.2

Bond lengths, start to saddle to product (Å; atoms in order): O5–H19 0.96, 1.43, 2.42; O5–C7 3.46, 2.07, 1.42; C6–H19 2.27, 1.24, 1.09


CC1N=C(OCF)CN1 → C/C=N/CC(=N)OCF

18
reactant, positions in Å
C 0.0 2.3 -1.1
C 0.7 1.0 -0.7
N 0.1 0.4 0.5
C -0.0 -0.8 0.3
O -0.5 -1.7 1.1
C -0.8 -1.3 2.4
F 0.3 -1.2 3.2
C 0.4 -1.3 -1.1
N 0.6 -0.0 -1.8
H 0.1 3.0 -0.3
H 0.5 2.7 -2.0
H -1.0 2.1 -1.3
H 1.7 1.2 -0.4
H -1.5 -2.0 2.9
H -1.3 -0.3 2.4
H 1.4 -1.8 -1.0
H -0.3 -1.9 -1.6
H -0.2 0.2 -2.3

18
transition state, 63.8 kcal/mol above the reactant
C 0.8 2.5 -1.9
C 1.0 1.1 -1.4
N -1.0 0.5 1.0
C -0.6 -0.6 0.7
O -0.7 -1.9 1.4
C -1.0 -1.8 2.7
F 0.1 -1.6 3.5
C 0.2 -1.0 -0.6
N 0.1 0.2 -1.4
H 0.8 3.1 -1.0
H 1.6 2.8 -2.6
H -0.2 2.6 -2.4
H 2.0 0.8 -1.0
H -1.5 -2.7 3.0
H -1.6 -0.9 2.8
H 1.2 -1.3 -0.4
H -0.3 -1.8 -1.2
H -0.8 0.5 -1.7

18
product, 7.2 kcal/mol relative to the reactant
C 1.4 2.4 -2.2
C 1.3 1.1 -1.4
N -1.5 0.3 1.0
C -0.8 -0.7 0.6
O -0.7 -1.9 1.3
C -1.5 -2.0 2.4
F -0.8 -1.5 3.5
C 0.2 -0.7 -0.5
N 0.2 0.6 -1.2
H 1.9 3.1 -1.5
H 2.0 2.3 -3.1
H 0.4 2.8 -2.4
H 2.2 0.7 -1.1
H -1.6 -3.0 2.6
H -2.4 -1.4 2.3
H 1.2 -1.0 -0.1
H -0.1 -1.5 -1.2
H -1.4 1.0 0.3

Bond lengths, start to saddle to product (Å; atoms in order): C2–N3 1.47, 3.17, 3.83; N9–H18 1.01, 1.02, 2.29; N3–H18 2.85, 2.62, 1.02


C#CCC[N+](=O)[O-] → C#CC=C.O=NO

12
reactant, positions in Å
C 0.9 -0.5 -0.4
N 0.4 -1.5 0.5
O -0.0 -2.5 -0.0
O 0.5 -1.3 1.7
C 0.5 0.9 0.0
C -1.0 1.1 -0.1
C -2.2 1.1 -0.2
H 0.6 -0.7 -1.4
H 2.0 -0.5 -0.4
H 1.0 1.6 -0.6
H 0.8 1.1 1.0
H -3.2 1.2 -0.3

12
transition state, 48.7 kcal/mol above the reactant
C 0.7 -0.3 -0.9
N 0.8 -1.7 0.6
O 1.0 -2.8 0.7
O 0.5 -1.0 1.7
C 0.3 0.8 -0.2
C -1.0 1.3 -0.2
C -2.2 1.6 -0.2
H -0.0 -0.9 -1.5
H 1.7 -0.5 -1.2
H 1.1 1.6 -0.0
H 0.4 0.1 1.0
H -3.2 1.9 -0.2

12
product, 13.3 kcal/mol relative to the reactant
C 0.8 0.2 -1.3
N 0.6 -2.5 0.9
O 0.7 -3.5 1.5
O 0.2 -1.4 1.6
C 0.5 1.2 -0.6
C -0.9 1.5 -0.3
C -2.1 1.8 -0.0
H 0.1 -0.5 -1.8
H 1.9 -0.0 -1.5
H 1.2 1.9 -0.1
H 0.2 -0.7 1.0
H -3.1 2.0 0.2

Bond lengths, start to saddle to product (Å; atoms in order): C1–N2 1.50, 2.00, 3.49; C5–H11 1.09, 1.43, 2.46; O4–H11 2.51, 1.21, 0.97